[R]C1=CC(=O)OC1=O with hydrogen fluoride (addition): computed barriers against R (gas phase, no zero-point energy; relative to separate molecules; lowest routes found; from a machine-learned potential, ±0.8 kcal/mol)

R = ethyl: CCC1=CC(=O)OC1=O.F → CCC1=CC(=O)OC1(O)F

R,barrier relative to R = H / kcal/mol,reaction energy / kcal/mol
ethyl,-0.5,-2.4
propargyl,0.9,0.1
acetyl,-0.3,-2.7
mercapto,2.8,-0.8
chloromethyl,0.4,-2.5
dimethylphosphino,1.7,-1.6
difluoromethyl,-1.1,-2.6
allyl,-1.3,-2.4
formyl,1.9,-3.5
H,0.0,-2.3
chloro,0.5,-2.8
methylsulfonyl,-1.6,-4.3
dimethylamino,-1.9,-2.2
(R = H: 37.6 kcal/mol)